Calculated reactions, lowest barriers found (gas phase, electronic energies; relative to the pair in contact; products in contact; from a machine-learned potential)

Reactions of CS(=O)(=O)C1CS1.[F-]
→ C=S(=O)([O-])C1CS1.F: barrier 7.3 ± 0.6 kcal/mol; ΔE = 5.6 ± 0.6 kcal/mol
→ CS(=O)(=O)C(F)C[S-]: barrier 15.1 ± 0.6 kcal/mol; ΔE = -4.4 ± 0.6 kcal/mol
→ CF.O=S([O-])C1CS1: barrier 33.1 ± 0.6 kcal/mol; ΔE = 5.2 ± 0.6 kcal/mol
→ CS(=O)([O-])=CC=S.F: barrier 34.4 ± 2.1 kcal/mol; ΔE = -28.1 ± 0.6 kcal/mol
→ CS(=O)([O-])=CCSF: barrier 47.2 ± 0.6 kcal/mol; ΔE = 24.1 ± 0.6 kcal/mol

* * *

Reactions of COC1CS1.[BH4-]
→ B.COC(C)[S-]: barrier 15.2 ± 0.4 kcal/mol; ΔE = -5.3 ± 0.4 kcal/mol
→ C=COC.[BH3-]S: barrier 29.4 ± 0.4 kcal/mol; ΔE = -27.4 ± 0.4 kcal/mol

* * *

Reactions of BrC1CS1.[CH2-]C#N
→ N#CCCC=S.[Br-]: barrier 5.1 ± 0.5 kcal/mol; ΔE = -63.5 ± 0.6 kcal/mol
→ Br[C-]1CS1.CC#N: barrier 7.8 ± 0.5 kcal/mol; ΔE = -3.0 ± 0.5 kcal/mol
→ N#CCC(Br)C[S-]: barrier 13.0 ± 0.5 kcal/mol; ΔE = -50.0 ± 0.5 kcal/mol
→ BrC1[CH-]S1.CC#N: barrier 14.3 ± 0.5 kcal/mol; ΔE = 4.7 ± 0.5 kcal/mol